Isomers, calculated energies in kJ/mol (gas phase, electronic energies; best shapes found)

C=CC(=N)OP < C=C(C=N)OP < O=C1CC1NP < C=CN[C]OP < PO[C@]12C[C@H]1N2
0, 48 ± 2, 133 ± 2, 143 ± 2, 245 ± 2

CC(C)=C1CC(=O)N(C)C1 < C=C(C)C(=C)CC(=O)NC < C=C1C/C(=N/C)OC1(C)C < C/N=C1\OC(C)(C)[C@H]2C[C@@H]12 < C=C(C)C(=C)C/C(O)=N/C < C=C(C=C=NC)C(C)(C)O
0, 63 ± 3, 78 ± 3, 96 ± 3, 130 ± 3, 191 ± 3

C=CCC(C)=C=O < C=C1CC(C)=C1O < C[C@]12C[C@]1(C)C2=O < C=C=C(O)C(=C)C < CC1=CC(C)=C1O < CC12CC(O)=C1C2
0, 28 ± 1, 54 ± 1, 63 ± 1, 173 ± 1, 210 ± 1

C[C@@H](CO)OBC#C[C@H](C)S < BOC[C@H](C#C[C@H](C)S)CO < C[C@H](S)C#C[BH2-][O+]1C[C@H]1CO
0, 81 ± 3, 258 ± 3